Isomers, calculated energies in eV (gas phase, electronic energies; best shapes found; from a machine-learned potential, ±0.03 eV)

isomer,energy
CC(C)CC(=O)C=C=S,0.00
CC(C)CC(=O)C#CS,0.81
CC(C)/C=C(\O)C#CS,1.19

isomer,energy
O=C(O)CCOB(O)O,0.00
OB1OCCC(O)(O)O1,0.14
OB(O)OCC=C(O)O,0.99